Lowest calculated barriers found (gas phase, no zero-point energy; products apart; closed-shell steps only; machine-learned potential)

NOC[C@]12C[C@@]1(N)C2

| product | barrier (eV) | reaction energy (eV) | kind |
|---|---|---|---|
| C=C(N)C(=C)CON | 1.86 ± 0.02 | -1.29 ± 0.02 |  |
| N=C1CC(CON)C1 | 3.49 ± 0.02 | -1.18 ± 0.02 |  |
| CC1(CON)CC1=N | 3.76 ± 0.02 | -0.52 ± 0.02 |  |

* * *

C=C1OC=C=CC1=C=S

| product | barrier (eV) | reaction energy (eV) | kind |
|---|---|---|---|
| C=C=C(C#[S+])C=C=C[O-] | 1.99 ± 0.09 | 1.61 ± 0.09 | ring opening |

* * *

C=NC(N)(O)C(=C)O

| product | barrier (eV) | reaction energy (eV) | kind |
|---|---|---|---|
| C=NC(=N)C(=C)O.O | 2.21 ± 0.02 | 0.32 ± 0.02 | loss of water |
| C=C(O)C(=N)O.C=N | 2.44 ± 0.02 | 0.45 ± 0.02 |  |
| CN1CC(=O)C1(N)O | 2.59 ± 0.02 | 0.08 ± 0.02 |  |